Isomers by computed energy, kcal/mol (gas phase, no zero-point energy; best shapes found; ±0.6 kcal/mol)

F/C=C1\CCC1BCl < BC1=C(F)C(Cl)CC1 < BC(=C)C(=C)C(F)Cl < BC1=C(C(F)Cl)CC1
0, 8, 28, 33

---

COCC1=C(ON)CCC1 < C=C(COC)C1(ON)CC1 < COC[C@H]1[C@H]2CC[C@@]12ON
0, 25, 31

---

N[C@H]1C[C@@]1(F)C(=O)O < NC1COC(O)=C1F < NC(CO)C(F)=C=O
0, 16, 29

---

CC(=O)C(O)/C(C)=N/N < C=C(O)C(O)/C(C)=N/N < C=C1[C@H](O)[C@](C)(O)N1N
0, 12, 22

---

C=C1SC12COC=N2 < C=C=C1N=COCS1 < C=C=C(N=C)SC=O < CC#C/N=C\OC=S < [C-]#[N+]C(=C=C)SCO < C=C=C1N=CO[S+]1[CH2-]
0, 10, 18, 23, 33, 43

---

CC(C)(C)C(=S)C=N < CC(C)(C)C(S)=C=N < CC(C)(C)[C@]12N[C@H]1S2
0, 8, 33

---

CC1(C)SC1(N)ON < C=C(C)C(N)(S)ON < C=C(C)C([NH3+])([S-])ON
0, 6, 21

---

[N-]=[N+]=NC1C[NH2+]COCO1 < COCO/C(CN)=N\[N+]#N < C/[O+]=C\O/C(CN)=N\N=N
0, 14, 28

---

C=C/C=C(\Br)CCS < C=CCCCC(=S)Br ≈ C=CCC1(Br)CCS1
0, 2, 2

---

N[C@]12S[C@H]1[C@H](Br)/C2=N\C#CCl < N[C@]12S[C@H]1C=C2N=C=C(Cl)Br < N[C@]12C=C[C@@]1(N=C=C(Cl)Br)S2
0, 9, 13